Computed reactions and their energies (electronic energies, gas phase; products apart; closed-shell steps only)

reaction, reaction energy (kcal/mol)
NN(O)C(C=O)CBr >> N/N=C(\C=O)CBr.O  -30.8 ± 0.6
NN(O)C(C=O)CBr >> N=NC(C=O)CBr.O  -13.2 ± 0.6
NN(O)C(C=O)CBr >> Br.C=C(C=O)N(N)O  14.1 ± 0.6
C=CCC1COC1 >> C1=COC1.C=CC  26.9 ± 0.3
C=CCC1COC1 >> C=CCC=C.C=O  9.3 ± 0.3
C=CCC1COC1 >> C=CCC(=C)CO  -11.8 ± 0.3
C=CCC1COC1 >> C=CC[C-]1C[OH+]C1  86.7 ± 0.3